Calculated reactions (electronic energies, gas phase; products apart; from a machine-learned potential, ±0.5 kcal/mol)

C[C@:1]1([Br:2])[C@@H:3]([OH:4])[C@@H:5]1F → C/[C:1]([CH:3]=[O:4])=[CH:5]\F.[BrH:2] (loss of hydrogen bromide): broken C1-Br2, C3-C5, O4-H6; formed Br2-H6; activation energy 27.8 kcal/mol   ΔE -6.9 kcal/mol